Loss of hydrogen sulfide: 12 computed examples (electronic energies, gas phase; products apart; closed-shell steps only; machine-learned potential)

(barrier, reaction energy; kJ/mol)
CCOC(C)C(O)(S)S>>CCOC(C)C(O)=S.S  169 ± 3  +18 ± 3
C=C(OCC)C(C)(N)S>>C=C(OCC)C(C)=N.S  164 ± 3  +62 ± 3
CCC[Si](C)(C)S>>C=[Si](C)CCC.S  324 ± 2  +291 ± 2
C=C(OC)C(O)(S)C(=S)Cl>>C=C(OC)C(=O)C(=S)Cl.S  197 ± 3  +42 ± 3
FCC1(S)CC1>>FC=C1CC1.S  369 ± 9  +140 ± 2
CCOC(C)C(O)(S)S>>CCOC(C)C(=O)S.S  174 ± 3  +1 ± 3
CC(C)C1=CCOC1(C)S>>Cc1occc1C(C)C.S  148 ± 3  +11 ± 3
O[C@@H]1CO[C@H](S)C1>>OC1C=COC1.S  259 ± 2  +80 ± 2
C[C@@]1(S)CC[C@@H]1NN>>CC1=CCC1NN.S  287 ± 2  +103 ± 2
C=CN(C)C(O)(S)N(C)OC>>C=CN(C)C(=O)N(C)OC.S  106 ± 3  -27 ± 3
C=C1O[C@@](C)(S)C[C@@H]1C>>C=C1OC(C)=CC1C.S  240 ± 3  +81 ± 3
CC(S)C/C(=C\[SiH2]N)N(C)O>>C/C=C/C(=C\[SiH2]N)N(C)O.S  307 ± 3  +77 ± 3